Computed reactions, easiest found (electronic energies, gas phase; products apart; from a machine-learned potential, ±0.7 kcal/mol)

Reactant: NN(C(=O)S)C(C=O)CBr
Product: NN(C(O)=S)C(C=O)CBr
Reaction energy: 2.3 kcal/mol
Barrier: 29.6 kcal/mol

Reactant: NN(C(=O)S)C(C=O)CBr
Product: N[NH+](C(=O)[S-])C(C=O)CBr
Reaction energy: 16.0 kcal/mol
Barrier: 39.8 kcal/mol

Reactant: NN(C(=O)S)C(C=O)CBr
Product: NN1C(=S)O[C@H](O)[C@@H]1CBr
Reaction energy: -4.0 kcal/mol
Barrier: 44.1 kcal/mol

Reactant: NN(C(=O)S)C(C=O)CBr
Product: NN(C(=O)S)/C(=C\O)CBr
Reaction energy: 2.2 kcal/mol
Barrier: 50.3 kcal/mol

Reactant: NN(C(=O)S)C(C=O)CBr
Product: Br.C=C(C=O)N(N)C(=O)S
Reaction energy: 18.9 kcal/mol
Barrier: 65.2 kcal/mol

Reactant: NN(C(=O)S)C(C=O)CBr
Product: NNC(C=O)CBr.O=C=S
Reaction energy: 6.3 kcal/mol
Barrier: 65.4 kcal/mol

Reactant: NN(C(=O)S)C(C=O)CBr
Product: NN(CCBr)C(=O)SC=O
Reaction energy: -4.7 kcal/mol
Barrier: 78.6 kcal/mol

Reactant: C=NC[C@H](C#N)[C@H](C)N=C
Product: C=NCC=C=NC/N=C/C
Reaction energy: 28.9 kcal/mol
Barrier: 47.0 kcal/mol

Reactant: C=NC[C@H](C#N)[C@H](C)N=C
Product: C=NCC=C=NC/N=C\C
Reaction energy: 32.3 kcal/mol
Barrier: 50.0 kcal/mol

Reactant: C=NC[C@H](C#N)[C@H](C)N=C
Product: C/C=N/C.C=N/C=C\C#N
Reaction energy: 19.5 kcal/mol
Barrier: 59.0 kcal/mol

Reactant: C=NC[C@H](C#N)[C@H](C)N=C
Product: C=CN=C.C=NCC=C=N
Reaction energy: 52.0 kcal/mol
Barrier: 72.5 kcal/mol